[R]C(C)CC=O (loss of formaldehyde): calculated barriers against R (gas phase, no zero-point energy; products apart; closed-shell steps only; lowest routes found; machine-learned potential, ±0.5 kcal/mol)

R = chloromethyl: CC(CCl)CC=O → C=C(C)CCl.C=O

| R | barrier (kcal/mol) | reaction energy (kcal/mol) |
|---|---|---|
| formyl | 73 | 27 |
| isopropyl | 73 | 29 |
| methoxy | 65 | 25 |
| 2-thienyl | 66 | 26 |
| difluoromethyl | 77 | 31 |
| propynyl | 70 | 28 |
| vinyl | 66 | 26 |
| 4-pyridyl | 76 | 28 |
| methylthio | 69 | 27 |
| methoxymethyl | 79 | 31 |
| fluoromethyl | 75 | 31 |
| silyl | 75 | 29 |
| H | 75 | 31 |
| trimethylsilyl | 72 | 28 |
| isopropenyl | 67 | 26 |
| mercapto | 70 | 29 |
| ethyl | 70 | 29 |
| chloromethyl | 75 | 31 |
| trifluoromethyl | 80 | 33 |
| tert-butyl | 69 | 29 |
| hydroxymethyl | 72 | 31 |
| 4-methylphenyl | 74 | 28 |
| fluoro | 75 | 30 |